Calculated reaction path (gas phase, no zero-point energy; machine-learned potential, ±3 kJ/mol)

C[C@@H]1C(=O)[C@](N)(F)[C@@H]1C → C[C@H]1C(=N)C(=O)[C@H]1C.F (loss of hydrogen fluoride)

Reactant (Å):
C -1.18 -0.44 1.69
C -0.50 -1.01 0.45
C 1.02 -1.03 0.58
O 1.81 -1.70 1.19
C 1.18 0.13 -0.42
N 2.13 -0.05 -1.44
F 1.38 1.32 0.31
C -0.32 -0.04 -0.76
C -1.17 1.21 -0.83
H -1.10 -1.15 2.51
H -0.71 0.49 2.01
H -2.23 -0.25 1.50
H -0.92 -1.98 0.20
H 3.06 -0.15 -1.06
H 2.10 0.69 -2.12
H -0.39 -0.60 -1.69
H -1.08 1.81 0.07
H -2.22 0.95 -0.97
H -0.88 1.83 -1.68

Transition state (Å), 194 kJ/mol above it:
C -1.80 -0.73 -0.46
C -0.91 -0.58 0.77
C -0.80 0.87 1.22
O -1.45 1.66 1.83
C 0.57 0.96 0.55
N 1.31 1.95 0.21
F 0.34 1.16 -1.76
C 0.64 -0.54 0.45
C 1.23 -1.27 -0.72
H -1.74 -1.76 -0.83
H -1.47 -0.05 -1.25
H -2.83 -0.52 -0.19
H -1.19 -1.27 1.56
H 0.92 2.87 0.39
H 1.69 1.81 -0.74
H 1.15 -0.83 1.38
H 2.29 -1.07 -0.80
H 0.75 -0.93 -1.64
H 1.09 -2.35 -0.59

Product (Å), at 8 kJ/mol:
C -2.10 -0.91 -0.09
C -0.98 -0.58 0.88
C -0.89 0.92 1.18
O -1.60 1.73 1.71
C 0.47 0.99 0.49
N 1.25 1.91 0.12
F 3.41 1.18 -1.23
C 0.48 -0.52 0.31
C 0.75 -1.03 -1.09
H -2.02 -1.94 -0.44
H -2.08 -0.26 -0.96
H -3.07 -0.79 0.39
H -1.07 -1.18 1.79
H 0.91 2.82 0.40
H 2.67 1.51 -0.75
H 1.18 -0.96 1.02
H 1.77 -0.78 -1.39
H 0.07 -0.59 -1.82
H 0.64 -2.12 -1.13

Changing bonds at start, saddle and product (Å; atoms numbered as listed): C5–F7 1.41, 2.33, 3.42; N6–H15 1.01, 1.04, 1.71; F7–H15 2.61, 1.81, 0.95